Lowest calculated barriers found (electronic energies, gas phase; closed-shell steps only)

# C=CC(CCO)OC/C=C/F
→ C[C@@H]1OCC[C@@H]1OC/C=C/F: ΔE -42 ± 3 kJ/mol   Ea = 246 ± 3 kJ/mol
→ O[C@@H]1CC[C@H](OC/C=C/F)C1: ΔE -78 ± 3 kJ/mol   Ea = 445 ± 4 kJ/mol

* * *

# C=CCOC/C=C\c1ccc(N)cc1
→ C=CCOC/C=C\C1=CCC(=N)C=C1: ΔE 116 ± 4 kJ/mol   Ea = 342 ± 4 kJ/mol

* * *

# C=CCOC(C=C)C(C)(C)C
→ C=CC(OC1CC1)C(C)(C)C: ΔE 23 ± 2 kJ/mol   Ea = 327 ± 2 kJ/mol